Calculated reactions (gas phase, electronic energies; ±3 kJ/mol)

reaction, barrier (kJ/mol)
O[C@]1(P)NCO[C@H](Cl)P1>>NCOC(Cl)PC(=O)P,164
O[C@]1(P)NCO[C@H](Cl)P1>>O.P=C1NCOC(Cl)P1,205
O[C@]1(P)NCO[C@H](Cl)P1>>OP[C@@H]1NCO[C@H](Cl)P1,206
O[C@]1(P)NCO[C@H](Cl)P1>>O.PC1=PC(Cl)OCN1,210
N/N=C(/F)C(N)(O)CP>>N.N/N=C(/F)C(=O)CP,160
N/N=C(/F)C(N)(O)CP>>N=C(CP)/C(F)=N\N.O,221
N/N=C(/F)C(N)(O)CP>>CP.N/N=C(/F)C(N)=O,297
N/N=C(/F)C(N)(O)CP>>F.N/N=C1/PCC1(N)O,308
N/N=C(/F)C(N)(O)CP>>NN[C@]1(F)PC[C@]1(N)O,333